[R]C(N)C(=O)NC: calculated barriers against R (gas phase, no zero-point energy; closed-shell steps only; lowest routes found; from a machine-learned potential, ±0.03 eV)

R = difluoromethyl: CNC(=O)C(N)C(F)F → CN[C@]1(O)N[C@H]1C(F)F

| R | barrier (eV) | reaction energy (eV) |
|---|---|---|
| cyanomethyl | 2.62 | 1.68 |
| hydroxymethyl | 2.65 | 1.61 |
| allyl | 2.74 | 1.67 |
| dimethylphosphino | 2.77 | 1.66 |
| difluoromethyl | 2.78 | 1.59 |
| trimethylsilyl | 2.79 | 1.62 |
| fluoromethyl | 2.84 | 1.70 |